Loss of carbon dioxide, calculated (electronic energies, gas phase; products apart; closed-shell steps only; machine-learned potential, ±0.019 eV)

reaction energy, barrier in eV
COC(C)(O)CC(=O)O | COC(C)(C)O.O=C=O | -0.13 | 3.33
COC(O)CCC(=O)O | CCC(O)OC.O=C=O | -0.11 | 3.38
COC(O)(CF)C(=O)O | COC(O)CF.O=C=O | -0.29 | 3.63
C#CC(O)(CCC(=O)O)OC | C#CC(O)(CC)OC.O=C=O | -0.22 | 3.32
CO[C@](O)(CCC(=O)O)[C@@H]1CO1 | CC[C@@](O)(OC)[C@@H]1CO1.O=C=O | -0.24 | 3.41
C=C(C)C(O)(CC(=O)O)OC | C=C(C)C(C)(O)OC.O=C=O | -0.13 | 3.72